Computed reactions and their energies (gas phase, electronic energies; products apart; machine-learned potential)

**CN/N=C(\Br)C(Cl)=C(O)O**
1. CNN/C(Br)=C(/Cl)C(=O)O; ΔE = -4.9 ± 0.7 kcal/mol


**C=C(NC)OC(=S)Br**
1. C=C=NC.O=C(S)Br; ΔE = 9.9 ± 0.6 kcal/mol
2. CNC(=O)CC(=S)Br; ΔE = -26.8 ± 0.6 kcal/mol
3. C/N=C(/C)OC(=S)Br; ΔE = -6.6 ± 0.6 kcal/mol


**CCC1COC(F)=C1N**
1. CC[C@@H]1C[C@]1(N)C(=O)F; ΔE = -14.2 ± 0.6 kcal/mol
2. CCCCOC(F)=C=N; ΔE = 32.9 ± 0.6 kcal/mol


**O=C=C1CC=NC(=O)C1=S**
1. O=C1[S+]=C2C1=CCN=C2[O-]; ΔE = 31.7 ± 2.1 kcal/mol
2. O=C=C1C=CN=C([O-])C1=[SH+]; ΔE = 14.5 ± 0.7 kcal/mol
3. O=C=C1C=CN=C(O)C1=S; ΔE = -13.2 ± 0.7 kcal/mol